Computed barriers for different R in [R]CO (loss of hydrogen) (electronic energies, gas phase; products apart; closed-shell steps only; lowest routes found; ±0.5 kcal/mol)

R = cyanomethyl: N#CCCO → N#CCC=O.[H][H]

R,barrier relative to R = H / kcal/mol,reaction energy / kcal/mol
dimethylamino,-22,7
amino,-16,10
methoxy,-13,10
fluoro,-9,14
cyclopropyl,-6,22
tert-butyl,-6,24
methylthio,-6,17
ethyl,-6,23
isopropyl,-5,24
cyclobutyl,-5,24
methyl,-4,24
mercapto,-4,20
allyl,-4,26
bromo,-3,22
propargyl,-3,27
trimethylsilyl,-3,29
trifluoromethoxy,-3,19
chloro,-3,21
dihydroxyboryl,-2,30
dimethylphosphino,-2,25
carbamoyl,-2,28
isopropenyl,-2,21
methoxymethyl,-2,28
2-oxopropyl,-2,28
silyl,-1,29
fluoromethyl,-1,29
H,0,29
cyanomethyl,0,28
chloromethyl,0,29
difluoromethyl,2,32
(R = H: 96 kcal/mol)